Isomers, calculated energies in kcal/mol (gas phase, electronic energies; best shapes found; ±0.6 kcal/mol)

isomer,energy
C=C(C)C(C)(C#N)CO,0
C=C(C)C1(C)COC1=N,11
CC(C)=C(C)COC#N,14
C=C(C)C(C)COC#N,16
C=C1C[C@]2(N)OC[C@]12C,29

---

isomer,energy
C=C(N)C(=O)CC,0
C=N/C=C(\O)CC,13
CC/C(O)=C1\CN1,41